Computed activation energies (gas phase, no zero-point energy; relative to separate molecules; closed-shell steps only; from a machine-learned potential)

CC/C(=N/[SiH3])OCC#COC
  CCC#N.COC#CCO[SiH3]   Ea = 1.38 ± 0.03 eV
  CC/C(=N/[SiH2-])OCC=C=[O+]C   Ea = 2.12 ± 0.09 eV


N[C@@H](O)N[C@H](N)O
  N=CNC(N)O.O   Ea = 1.93 ± 0.02 eV
  N/C=N/C(N)O.O   Ea = 2.10 ± 0.02 eV


CC[C@]1(N)CN[C@H]1N
  CCC(N)(C=N)CN   Ea = 2.56 ± 0.02 eV
  CCC(=N)C(N)NC   Ea = 4.00 ± 0.02 eV


COC(/C=C/O)C(C)(O)O
  COC(/C=C/O)C(C)=O.O   Ea = 1.94 ± 0.02 eV
  C=O.CC(O)(O)/C=C/CO   Ea = 2.15 ± 0.02 eV
  CC(=O)O.CO/C=C/CO   Ea = 2.34 ± 0.02 eV
  CO[C@H]1C[C@@H](O)O[C@]1(C)O   Ea = 2.85 ± 0.02 eV
  CC(O)(O)C=C=CO.CO   Ea = 3.46 ± 0.02 eV
  C.COC(/C=C/O)C(=O)O   Ea = 3.67 ± 0.02 eV


CC1CC(CO)=N1
  C=C(CO)/N=C/C   Ea = 1.49 ± 0.02 eV
  CC1C/C(=C\O)N1   Ea = 3.29 ± 0.02 eV
  C=O.[C-]#[N+]C(C)C   Ea = 3.34 ± 0.02 eV


CC1(C)COC1CCl
  C=C1OCC1(C)C.Cl   Ea = 2.80 ± 0.02 eV
  CC1(C)COC(Cl)C1   Ea = 2.86 ± 0.03 eV
  CC(C)(/C=C/Cl)CO   Ea = 2.88 ± 0.02 eV
  C=C(C)C.O=CCCl   Ea = 2.92 ± 0.02 eV
  C=O.CC(C)=CCCl   Ea = 2.94 ± 0.09 eV
  CC(C)(/C=C\Cl)CO   Ea = 3.02 ± 0.02 eV


C1OC2(CN2)P1.CC(O)(F)[SiH3]
  C1OC2(CN2)P1.CC(=O)[SiH3].F   Ea = 0.70 ± 0.03 eV


NN1CNCOCC1=O
  C=NCOC/C(O)=N/N   Ea = 1.90 ± 0.03 eV
  C=NCOCC(=O)NN   Ea = 2.54 ± 0.03 eV
  C=NCN(N)C(=O)CO   Ea = 2.68 ± 0.03 eV
  NN1CNCOC=C1O   Ea = 2.87 ± 0.03 eV
  NN1CN2COCC12O   Ea = 2.90 ± 0.03 eV
  [NH3+]N1[CH-]NCOCC1=O   Ea = 2.99 ± 0.03 eV
  C=C(O)N(N)CNC=O   Ea = 3.55 ± 0.03 eV